Computed reactions, easiest found (electronic energies, gas phase; products apart, ions in contact; from a machine-learned potential)

product, barrier, reaction energy (kcal/mol)

# CC(=O)ONC(=S)NC(F)F
CC(=O)O/N=C(/S)NC(F)F	33.8 ± 0.8	9.4 ± 0.8  ([1,3] hydrogen shift)
CC(=O)ON/C(S)=N\C(F)F	40.0 ± 0.8	12.7 ± 0.8  ([1,3] hydrogen shift)
CC(=O)O/N=C(\[S-])[NH2+]C(F)F	47.3 ± 0.8	28.6 ± 0.8  ([1,3] hydrogen shift)
CC(=O)OSC(=N)NC(F)F	52.8 ± 2.1	-15.1 ± 0.8  ([3,3] sigmatropic shift)
CC(=O)ONC(=S)/N=C/F.F	58.0 ± 0.8	20.4 ± 0.8  (loss of hydrogen fluoride)
C=C1ONC(S)(NC(F)F)O1	61.1 ± 0.8	34.6 ± 0.8

# O=C1SC2(F)CC2=C1F
C=C(C(F)=S)C(F)=C=O	14.7 ± 0.7	-14.6 ± 0.6
O=c1sc(F)ccc1F	47.1 ± 0.7	-50.3 ± 0.6
O=C=C(F)C1(F)CC1=S	60.2 ± 0.7	17.3 ± 0.6
F.O=C1SC2=CC2=C1F	64.7 ± 0.6	13.4 ± 0.6  (loss of hydrogen fluoride)
O=C1SC2=C(C2)C1(F)F	69.4 ± 0.6	5.2 ± 0.6  ([1,3] shift of a group)
O=C=C(F)C1=CC1(F)S	70.1 ± 0.7	22.0 ± 0.6

# NC(=S)NO
N/C(S)=N\O	34.1 ± 0.4	6.3 ± 0.3  ([1,3] hydrogen shift)
N=C(S)NO	41.4 ± 0.3	14.1 ± 0.4  ([1,3] hydrogen shift)
[NH3+]/C([S-])=N/O	44.4 ± 0.4	22.3 ± 0.4  ([1,3] hydrogen shift)
N=C([S-])[NH2+]O	47.1 ± 0.3	21.1 ± 0.4  ([1,3] hydrogen shift)
NC#[S+].[NH-]O	77.4 ± 2.1	76.8 ± 2.0  (dissociation)